Computed reactant, transition state and product (gas phase, electronic energies; machine-learned potential, ±0.7 kcal/mol)

C=CN[C@]1(C)[C@H](Cl)CN1C → C=C1C(Cl)CN1C.CC=N

Start (Å)
C 0.854 2.011 -1.553
C 0.716 2.033 -0.222
N 0.262 1.049 0.639
C -0.576 -0.077 0.288
C -1.730 0.268 -0.629
C -0.954 -0.851 1.582
Cl -1.062 0.023 3.117
C 0.272 -1.718 1.324
N 0.167 -1.316 -0.088
C 1.414 -1.218 -0.817
H 0.595 1.165 -2.170
H 1.253 2.885 -2.042
H 1.029 2.922 0.312
H 0.137 1.361 1.586
H -2.306 -0.631 -0.833
H -1.391 0.687 -1.571
H -2.368 1.008 -0.144
H -1.888 -1.386 1.451
H 1.155 -1.303 1.824
H 0.196 -2.787 1.510
H 1.897 -2.195 -0.795
H 2.096 -0.476 -0.385
H 1.223 -0.962 -1.857

Saddle point (Å), 53 kcal/mol above the start
C 0.700 2.207 -1.291
C 0.912 2.136 0.092
N 1.180 1.001 0.695
C -0.838 -0.422 0.129
C -1.402 0.422 -0.843
C -1.122 -0.762 1.579
Cl -1.139 0.479 2.831
C 0.092 -1.707 1.452
N -0.059 -1.533 0.002
C 0.972 -1.740 -0.984
H 1.151 1.449 -1.920
H 0.511 3.168 -1.748
H 0.674 3.029 0.674
H 1.163 1.153 1.700
H -1.505 -0.032 -1.825
H -0.593 1.358 -1.096
H -2.303 0.927 -0.510
H -2.060 -1.303 1.676
H 1.007 -1.242 1.822
H -0.025 -2.727 1.809
H 1.294 -2.779 -0.962
H 1.813 -1.072 -0.782
H 0.568 -1.521 -1.971

Product (Å), 11 kcal/mol from the start
C 1.432 2.166 -1.266
C 1.194 1.891 0.180
N 1.912 1.061 0.827
C -1.383 -0.586 0.140
C -1.906 0.333 -0.670
C -1.395 -0.825 1.634
Cl -1.157 0.581 2.684
C -0.173 -1.734 1.376
N -0.528 -1.673 -0.052
C 0.451 -1.732 -1.113
H 2.277 1.585 -1.625
H 1.630 3.227 -1.420
H 0.367 2.428 0.648
H 1.587 1.015 1.792
H -1.694 0.333 -1.729
H 0.541 1.915 -1.842
H -2.557 1.094 -0.269
H -2.272 -1.350 1.998
H 0.767 -1.230 1.606
H -0.194 -2.732 1.809
H 0.954 -2.697 -1.086
H 1.196 -0.937 -1.021
H -0.058 -1.642 -2.070

Bond lengths, start to saddle to product (Å; atoms in order): N3–C4 1.45, 2.53, 3.75; C5–H16 1.09, 1.26, 3.14; C1–H16 2.61, 1.56, 1.09